Easiest reactions found, calculated (gas phase, electronic energies; reactants and products apart)

CC/C=C(\N)O.CCC1=COC1

| product | reaction energy (kJ/mol) | barrier (kJ/mol) | kind |
|---|---|---|---|
| CCC(C(=N)O)C1(CC)COC1 | -167 ± 4 | 149 ± 4 | addition |
| CC/C(=C/C(CC)C(=N)O)CO | -195 ± 4 | 244 ± 4 |  |
| CC/C(=C(\N)O)[C@@H]1OC[C@H]1CC | -150 ± 4 | 364 ± 4 | addition |


C=C(F)/C(=N\C)NCC

| product | reaction energy (kJ/mol) | barrier (kJ/mol) | kind |
|---|---|---|---|
| C=N/C(NCC)=C(\C)F | 16 ± 3 | 169 ± 3 | [1,5] hydrogen shift |
| C=C(F)/C(=N\CC)NC | -2 ± 3 | 188 ± 3 | [1,3] hydrogen shift |
| CCN1/C(=N/C)C1(C)F | 84 ± 3 | 293 ± 9 |  |
| C=CF.CCN=C=NC | 101 ± 3 | 349 ± 3 |  |
| C=C=C(N=C)NCC.F | 140 ± 3 | 367 ± 3 | loss of hydrogen fluoride |
| CCNC1=C(F)CCN1 | -13 ± 3 | 415 ± 9 |  |